Isomers by computed energy, kcal/mol (electronic energies, gas phase; best shapes found; machine-learned potential, ±0.6 kcal/mol)

C[C@@H]1CCO[C@]1(C)C(=O)O < C/C(CCO)=C(\C)C(=O)O < C=C[C@@H](C)[C@](C)(O)C(=O)O < CC(=C(O)O)C(C)CC=O
0, 8, 9, 26

---

CC[C@@H]1[C@@H](C)CN[C@@H]1N < CCCC(C)C/N=C/N < CCCC(C)CNC=N < CCCC(C)C/N=C\N < CC[C@@H](C=N)[C@@H](C)CN < C=NC(N)C(CC)CC < C=CCNC(N)CCC
0, 2, 3, 4, 11, 16, 19

---

CCSC(=O)OC < COC(=O)CCS < COC1(O)CCS1 < CO/C(O)=C\CS
0, 1, 24, 30

---

C[C@@H]1S[C@@]1(C=O)/C=C/S < C=CSC(=C\O)/C=C/S < C=CS/C(=C\O)CC=S < C=CS/C(=C/C=S)CO < OC=C=CC(S)CC=S < O[C@@H]1C2=C[C@H](S)C[C@@H]1S2
0, 7, 12, 14, 28, 45

---

N=NCC(N)(O)CN < N=NC(N)(CN)CO < NCC(N)C/N=N/O < CN(NO)C(=N)CN < N=C(CN)CNNO < NCC1(N)CN1NO < [CH2-]/[N+](NO)=C(\N)CN
0, 3, 19, 30, 35, 49, 74

---

C=C1[C@H](C)CO[C@@H]1C < C/C=C1\COCC1C < C=C[C@@H]1COC[C@H]1C < C=CC(=C)C(C)CO < CC(CO)C1=CCC1
0, 2, 4, 9, 19